Substituent effects on [R]C(N)(O)CCCl (loss of water), calculated (electronic energies, gas phase; products apart; closed-shell steps only; lowest routes found; machine-learned potential, ±0.6 kcal/mol)

R = 2-furyl: NC(O)(CCCl)c1ccco1 → N=C(CCCl)c1ccco1.O

R,barrier / kcal/mol,reaction energy / kcal/mol
vinyl,53.2,9.9
2-hydroxyethyl,55.5,12.7
2-furyl,52.6,8.4
dimethylphosphino,57.2,11.1
H,56.2,13.4
trifluoromethoxy,62.6,12.7